Easiest reactions found, calculated (gas phase, no zero-point energy; reactants and products apart; closed-shell steps only; from a machine-learned potential)

reaction, barrier, reaction energy (kcal/mol)
O=CC1=C=NCCC1>>C=C.C=C(C#N)C=O  22.9 ± 0.6  -5.7 ± 0.6
O=CC1=C=NCCC1>>C=C.C=NC#CC=O  52.5 ± 0.6  36.6 ± 0.6
O=CC1=C=NCCC1>>OC1C2=C1N=CCC2  68.2 ± 0.6  24.7 ± 0.6
C#C/C=C(\N)O.O/C=C(/O)CCl>>N[C@@]1(O)C=C=C[C@@](O)(CCl)[C@H]1O  30.2 ± 0.8  -12.9 ± 0.8
CC12CCCN=C1C2>>C=C1CCCN=C1C  42.7 ± 2.1  -35.8 ± 0.6
CC12CCCN=C1C2>>C=C.C=NC1=C(C)C1  66.0 ± 0.6  46.1 ± 0.6
CC12CCCN=C1C2>>C=C[C@@]1(C)C[C@@H]1N=C  86.0 ± 0.6  -2.6 ± 0.6
CC12CCCN=C1C2>>C.C1=NC2=C(CC1)C2  98.4 ± 0.6  38.2 ± 0.6
CC=C=C(C)/C(S)=C/F>>C=CC1=C(C)C1(S)CF  55.3 ± 0.7  13.1 ± 0.6
CC=C=C(C)/C(S)=C/F>>C#C/C(C)=C(/S)C(C)F  80.2 ± 0.6  -2.7 ± 0.6